Calculated relative energies of isomers, kcal/mol (electronic energies, gas phase; best shapes found; ±0.8 kcal/mol)

CC#C[CH-]C1=P2(N)C(SC)[S+]12  0.0
CSC1SC(C)=C=C=CP1N  12.8
CC#CC#CP(N)C(S)SC  18.0
C=C=C=C=CP(N)C(S)SC  29.8